Calculated reaction path (gas phase, no zero-point energy; ±0.6 kcal/mol)

CNCC1=CC1Cl → CNC=C1C=C1.Cl (loss of hydrogen chloride)

Reactant (Å):
C 0.8 -1.7 0.9
N 1.5 -0.8 0.0
C 0.9 0.6 0.1
C -0.4 0.7 -0.6
C -1.3 0.2 -1.3
C -1.6 1.6 -0.8
Cl -2.7 1.8 0.6
H -0.3 -1.8 0.5
H 0.7 -1.4 1.9
H 1.3 -2.7 0.8
H 2.4 -0.7 0.3
H 0.7 0.9 1.2
H 1.6 1.3 -0.3
H -1.8 -0.6 -1.9
H -1.5 2.5 -1.4

Transition state (Å), 36 kcal/mol above it:
C 0.7 -1.7 0.8
N 1.5 -0.7 0.1
C 0.9 0.6 -0.1
C -0.3 0.7 -1.0
C -1.4 0.1 -1.5
C -1.4 1.5 -1.3
Cl -1.2 1.6 1.8
H -0.2 -1.9 0.2
H 0.3 -1.3 1.8
H 1.3 -2.6 1.0
H 2.4 -0.6 0.6
H 0.1 0.9 0.8
H 1.5 1.4 -0.1
H -2.0 -0.7 -1.7
H -1.8 2.4 -1.3

Product (Å), at 21 kcal/mol:
C 0.7 -1.7 0.3
N 1.6 -0.6 0.1
C 0.9 0.6 -0.3
C -0.3 0.7 -0.7
C -1.7 0.2 -1.0
C -1.4 1.5 -1.3
Cl -0.5 1.1 2.7
H 0.3 -2.0 -0.7
H -0.1 -1.5 1.0
H 1.3 -2.6 0.7
H 2.1 -0.4 0.9
H -0.1 1.1 1.5
H 1.6 1.5 -0.4
H -2.4 -0.6 -1.0
H -1.8 2.4 -1.7

Changing bonds at start, saddle and product (Å; atoms numbered as listed): C3–H12 1.10, 1.26, 2.13; C6–Cl7 1.80, 3.11, 4.13; Cl7–H12 3.63, 1.77, 1.30


C=CCCC(=O)C(=O)CSC → CSCC1(O)CC=CCC1=O

Reactant (Å):
C -0.2 -0.6 1.7
C 0.9 -0.2 0.8
O 1.9 -0.9 0.5
C 0.9 1.2 0.2
O 0.3 2.0 0.8
C 1.6 1.5 -1.1
S 0.0 -2.3 2.3
C -1.5 -2.4 3.2
C 1.2 0.5 -2.2
C -0.2 0.5 -2.6
C -1.2 1.3 -2.2
H -0.3 0.1 2.5
H -1.1 -0.6 1.1
H 2.6 1.4 -0.9
H 1.4 2.5 -1.4
H -2.4 -2.3 2.5
H -1.6 -1.7 4.0
H -1.5 -3.4 3.6
H 1.8 0.7 -3.1
H 1.5 -0.5 -1.9
H -0.5 -0.3 -3.3
H -1.0 2.1 -1.5
H -2.2 1.3 -2.6

Transition state (Å), 46 kcal/mol above it:
C -0.5 -0.3 1.4
C 0.6 0.1 0.4
O 1.6 -0.7 0.2
C 0.9 1.5 0.1
O 0.6 2.5 0.9
C 1.7 1.7 -1.2
S -0.9 -2.0 1.3
C -2.2 -2.0 2.5
C 1.6 0.5 -2.0
C 0.4 -0.1 -2.2
C -0.6 0.2 -1.3
H -0.1 -0.1 2.4
H -1.4 0.3 1.3
H 2.7 1.9 -0.9
H 1.3 2.6 -1.6
H -3.1 -1.4 2.1
H -1.9 -1.7 3.4
H -2.6 -3.1 2.5
H 2.4 0.3 -2.8
H 1.9 -0.4 -1.1
H 0.3 -1.0 -2.8
H -0.9 1.2 -1.1
H -1.5 -0.5 -1.2

Product (Å), at -13 kcal/mol:
C -0.5 -0.2 1.3
C 0.4 -0.0 0.1
O 1.5 -0.9 0.3
C 0.9 1.4 0.0
O 0.5 2.3 0.7
C 1.9 1.6 -1.1
S -1.1 -1.9 1.5
C -2.5 -1.5 2.7
C 1.5 0.8 -2.3
C 0.5 -0.0 -2.4
C -0.3 -0.4 -1.2
H 0.0 0.1 2.2
H -1.4 0.5 1.2
H 2.9 1.4 -0.7
H 1.9 2.7 -1.3
H -3.2 -0.9 2.2
H -2.1 -1.1 3.6
H -2.9 -2.5 2.9
H 2.2 1.0 -3.2
H 1.9 -1.0 -0.6
H 0.3 -0.6 -3.3
H -1.3 0.2 -1.3
H -0.6 -1.4 -1.2

Changing bonds at start, saddle and product (Å; atoms numbered as listed): C9–H20 1.09, 1.32, 2.60; C2–C11 3.96, 2.12, 1.53; O3–H20 2.50, 1.32, 0.96